Easiest reactions found, calculated (electronic energies, gas phase; products apart; closed-shell steps only; machine-learned potential)

**C#CC(=O)C1CCNC1**
1. [CH-]=C1C(=O)C2CC[NH+]1C2; reaction energy 1.30 ± 0.03 eV, Ea = 1.43 ± 0.03 eV  (ring closure (ring of 5))
2. C1=CNCC1.C=C=C=O; reaction energy 1.10 ± 0.03 eV, Ea = 2.10 ± 0.03 eV
3. C=C=C([O-])C1CC=[NH+]C1; reaction energy 1.89 ± 0.03 eV, Ea = 2.13 ± 0.03 eV  ([1,6] hydrogen shift)
4. C=C1C(=O)[C@@H]2CN[C@H]1C2; reaction energy -1.32 ± 0.03 eV, Ea = 2.29 ± 0.09 eV
5. C#CC(=O)C1[CH-]C[NH2+]C1; reaction energy 3.01 ± 0.03 eV, Ea = 3.26 ± 0.03 eV  (hydrogen shift)
6. C#C.O=C=C1CCNC1; reaction energy 1.26 ± 0.03 eV, Ea = 3.76 ± 0.03 eV  (loss of acetylene)
7. C#C[C@@]1(O)[C@@H]2CCN1C2; reaction energy 1.03 ± 0.03 eV, Ea = 3.94 ± 0.03 eV

---

**C[C@@](O)(F)[C@]1(C)OCP1**
1. CC(=O)C1(C)OCP1.F; reaction energy 0.47 ± 0.03 eV, Ea = 1.99 ± 0.03 eV  (loss of hydrogen fluoride)
2. C=O.CC(=P)C(C)(O)F; reaction energy 0.76 ± 0.03 eV, Ea = 2.29 ± 0.03 eV  (retro-[2+2] cycloaddition)
3. C=C(O)C1(C)OCP1.F; reaction energy 0.91 ± 0.03 eV, Ea = 2.46 ± 0.03 eV  (loss of hydrogen fluoride)
4. C=P.CC(=O)C(C)(O)F; reaction energy 0.33 ± 0.03 eV, Ea = 2.48 ± 0.09 eV  (retro-[2+2] cycloaddition)
5. C=C(PCO)C(C)(O)F; reaction energy -0.08 ± 0.03 eV, Ea = 2.67 ± 0.03 eV

---

**CC1(C)S[C@@]2(F)OC[C@@H]1O2**
1. C=C(C)[C@@H]1CO[C@](F)(S)O1; reaction energy 0.44 ± 0.03 eV, Ea = 2.75 ± 0.03 eV
2. CC(C)(S)/C=C\OC(=O)F; reaction energy -0.11 ± 0.03 eV, Ea = 2.84 ± 0.03 eV
3. CC(=S)C(C)COC(=O)F; reaction energy -0.46 ± 0.03 eV, Ea = 2.89 ± 0.03 eV
4. CC1(C)C2CO[S+]1[C-](F)O2; reaction energy 2.92 ± 0.03 eV, Ea = 2.95 ± 0.03 eV  ([1,2] shift of a group)
5. C[C@H]1CS[C@@]2(F)OC[C@@H]1O2; reaction energy -0.22 ± 0.03 eV, Ea = 3.61 ± 0.03 eV

---

**CSN(S)C(C)Br**
1. C[SH+]N([S-])C(C)Br; reaction energy 1.65 ± 0.02 eV, Ea = 1.78 ± 0.02 eV  ([1,3] hydrogen shift)
2. C.CS/[N+]([S-])=C\Br; reaction energy 1.34 ± 0.02 eV, Ea = 3.17 ± 0.02 eV  (loss of methane)
3. C=CBr.CSNS; reaction energy 1.28 ± 0.02 eV, Ea = 3.58 ± 0.02 eV